Computed reactions and their energies (gas phase, no zero-point energy; relative to separate molecules; products apart, ions in contact; closed-shell steps only; machine-learned potential)

Reactions of [BH3-]N=[N+]=CC
- BN/N=C/C: energy change -50.3 ± 0.4 kcal/mol
Reactions of C[C@@](O)(OCN)[C@H](N)O
- CC(O)(C=O)OCN.N: energy change +16.0 ± 0.6 kcal/mol
- CC(=O)C(N)O.NCO: energy change +13.2 ± 0.6 kcal/mol
- C=N.CC(O)(O)C(N)O: energy change +17.2 ± 0.6 kcal/mol
- CC(O)(C=N)OCN.O: energy change +17.6 ± 0.6 kcal/mol
Reactions of C/C(=N\[OH2+])[N+](=O)[O-]
- CC#N.O.O=[N+]=O: energy change -42.2 ± 0.5 kcal/mol
- C=C([N-][OH2+])[N+](=O)O: energy change +29.1 ± 0.5 kcal/mol
Reactions of COC/C=N/[OH2+]
- C#[N+]COC.O: energy change -50.5 ± 0.4 kcal/mol
- C[O+]1CC=N1.O: energy change 0.0 ± 0.4 kcal/mol
- COC/C=[NH+]/O: energy change -31.0 ± 0.5 kcal/mol
Reactions of CC1=C[C@@H]2[C@H]1S[C@@]2(C)[C@H](C)F
- CC1=CS[C@@](C)([C@H](C)F)C=C1: energy change -24.7 ± 0.8 kcal/mol
- C/C(C=S)=C/C=C(\C)C(C)F: energy change -9.1 ± 0.8 kcal/mol
- C=C(S[C@@H]1C=C[C@H]1C)[C@H](C)F: energy change +12.2 ± 0.8 kcal/mol
- CC(=S)C(C)F.CC1=CC=C1: energy change +64.3 ± 0.8 kcal/mol
- CC1=C[C@H](C(=S)[C@H](C)F)[C@@H]1C: energy change +3.4 ± 0.8 kcal/mol
Reactions of N/N=C1\NC(Cl)C(=O)O1
- Cl.N/N=C1\N=CC(=O)O1: energy change +12.2 ± 0.6 kcal/mol
- N/N=c1\[nH]c(Cl)c(O)o1: energy change +27.0 ± 0.7 kcal/mol
- NNC(=O)NC(Cl)=C=O: energy change +19.6 ± 0.6 kcal/mol
Reactions of C=CC(C)[Se]C
- C/C=C/C.C=[Se]: energy change +27.3 ± 0.5 kcal/mol
- C/C=C/C[Se]C: energy change +0.5 ± 0.4 kcal/mol
- C[Se][C@@H]1C[C@H]1C: energy change +7.2 ± 0.4 kcal/mol
- C[C@@H]1C[Se][C@H]1C: energy change -6.2 ± 0.4 kcal/mol
Reactions of C=NCC(=C)C(C)(C)N
- C=C1CNCNC1(C)C: energy change -13.6 ± 0.6 kcal/mol
- CC(C)(N)C12CCN1C2: energy change +11.7 ± 0.6 kcal/mol
- CC(C)(N)C1C=NCC1: energy change -23.8 ± 0.6 kcal/mol
- C#CC(C)(C)N.C=NC: energy change +35.5 ± 0.6 kcal/mol
- C=NCC(=C)C(=C)C.N: energy change +12.5 ± 0.6 kcal/mol
- C=CCN=C.CC(C)=N: energy change +16.6 ± 0.6 kcal/mol
Reactions of N=N/C(Cl)=C/N.O[SiH2]P
- NC/C(Cl)=N\N[SiH](O)P: energy change -41.2 ± 0.6 kcal/mol
- N/N=C(/Cl)[C@@H](N)[Si@H](O)P: energy change -28.9 ± 0.6 kcal/mol
- NC/C(Cl)=N\NP[SiH2]O: energy change -19.7 ± 0.6 kcal/mol
Reactions of CCCC(C)(NO)NCC
- CCCC(C)(NCC)[NH2+][O-]: energy change +15.7 ± 0.7 kcal/mol
- CCC/C(C)=N/O.CCN: energy change +3.3 ± 0.7 kcal/mol
- C=C(CCC)NCC.NO: energy change +18.5 ± 0.7 kcal/mol
- C.CCC/C(=N\O)NCC: energy change -0.9 ± 0.7 kcal/mol
- C.C=NC(C)(CCC)NO: energy change +15.9 ± 0.7 kcal/mol
Reactions of C/C(=N/[OH2+])c1cccs1
- C/C(=N/O)C1=[S+]C=CC1: energy change -8.2 ± 0.6 kcal/mol
- C/C(=N/O)c1ccc[sH+]1: energy change +3.3 ± 0.6 kcal/mol
- CC1=NC12C=CC=[S+]2.O: energy change -17.2 ± 0.6 kcal/mol
Reactions of C=C(CBr)C(C)(N)C=O
- C[C@@]1(N)/C(=C/Br)C[C@@H]1O: energy change +10.1 ± 0.6 kcal/mol
- C[C@@]1(N)/C(=C/Br)C[C@H]1O: energy change +10.8 ± 0.6 kcal/mol
- C#CCBr.C/C(N)=C/O: energy change +44.2 ± 0.6 kcal/mol
- C/C(N)=C\O.C=C=CBr: energy change +48.0 ± 0.6 kcal/mol
- C=C(CBr)C(C)=N.C=O: energy change +21.2 ± 0.6 kcal/mol